Calculated reactions and barriers (gas phase, no zero-point energy; relative to separate molecules; ±0.8 kcal/mol)

C[C:3]1([OH:4])C[NH:5][S:6]1.F[C@@H]1[N:1]2C[C@:2]12Cl → C[C:3](C[NH+:5]([C:2]1(Cl)C[NH:1]C1F)[S-:6])=[O:4] (two become one): broken N1–C2, C3–S6, O4–H7; formed N1–H7, C2–N5; Ea = 37.2 kcal/mol   reaction energy -40.9 kcal/mol